Calculated barriers for different R in [R]CC(=O)CC1CC1 ([1,3] hydrogen shift) (gas phase, no zero-point energy; closed-shell steps only; lowest routes found)

R = 2-hydroxyethyl: O=C(CCCO)CC1CC1 → OCC/C=C(\O)CC1CC1

| R | barrier (kJ/mol) | reaction energy (kJ/mol) |
|---|---|---|
| cyano | 278 ± 3 | 12 ± 3 |
| propynyl | 285 ± 2 | 10 ± 2 |
| H | 286 ± 1 | 45 ± 1 |
| tert-butyl | 303 ± 2 | 45 ± 2 |
| 2-hydroxyethyl | 310 ± 2 | 39 ± 2 |